[R]C=COCC(=C)F ([3,3] sigmatropic shift): computed barriers for 5 substituents R (gas phase, no zero-point energy; lowest routes found; ±0.04 eV)

R = methoxy: C=C(F)CO/C=C/OC → C=C(F)CC(C=O)OC

barrier relative to R = H, reaction energy (eV)
- 4-aminophenyl  -0.09  -0.76
- methoxy  -0.09  -0.91
- 4-methoxyphenyl  -0.08  -0.71
- H  0.00  -0.87
- 4-chlorophenyl  0.04  -0.69
(R = H: 1.40 eV)